Easiest reactions found, calculated (gas phase, electronic energies; reactants and products apart; ±0.8 kcal/mol)

# CO/C=N/C(C)(O)SC#CBr

| product | reaction energy (kcal/mol) | barrier (kcal/mol) |
|---|---|---|
| COC(/N=C(/C)O)C(Br)=C=S | -16.9 | 15.8 |
| CO/C=N/C(C)=O.S=C=CBr | -10.6 | 21.3 |
| CO/C=N/C(C)=O.SC#CBr | 6.4 | 25.9 |
| C=C(O)/N=C/OC.S=C=CBr | 5.8 | 38.3 |

* * *

# C[C@@]12O[C@]1(F)C[C@@H]2N

| product | reaction energy (kcal/mol) | barrier (kcal/mol) |
|---|---|---|
| C[C@]12N[C@H]1C[C@]2(O)F | -7.5 | 42.9 |
| C=C1[C@@H](N)C[C@]1(O)F | -13.0 | 53.7 |
| C[C@@]1(O)C(F)=C[C@@H]1N | -9.7 | 64.5 |

* * *

# CC(N)=C=C=S.F/C(Br)=C\S

| product | reaction energy (kcal/mol) | barrier (kcal/mol) |
|---|---|---|
| CC(=N)C(=C=S)C(F)(Br)CS | -34.2 | 16.7 |
| CC(N)=C=C(S)S/C=C(\F)Br | -9.2 | 25.6 |